[3,3] sigmatropic shift, calculated (electronic energies, gas phase; machine-learned potential)

barrier, reaction energy in kcal/mol
C=CC/C=C\SC(C=C)CN → C=CCC(C=S)C/C=C/CN: 23.7 ± 0.8, -1.2 ± 0.8
C=CCS/C=C/CC(C)=O → C=CCC(C=S)CC(C)=O: 24.5 ± 0.7, -1.6 ± 0.7
C=CC(CC#N)S/C=C/c1ccncc1 → N#CC/C=C/CC(C=S)c1ccncc1: 25.3 ± 1.1, -0.2 ± 1.1
C=CC(Br)S/C=C/c1ccc(Cl)cc1 → S=CC(C/C=C/Br)c1ccc(Cl)cc1: 26.7 ± 1.0, 0.7 ± 1.0
C=CC(S/C=C/OC)P(C)C → COC(C=S)C/C=C/P(C)C: 27.0 ± 0.8, 1.5 ± 0.8
C=CSC(C=C)Oc1ccccc1 → S=CCC/C=C/Oc1ccccc1: 27.2 ± 0.9, -4.6 ± 0.9
C=CC(S/C=C\Cl)C(F)(F)F → FC(F)(F)/C=C/CC(Cl)C=S: 27.7 ± 0.8, -4.4 ± 0.8
C=CCS/C=C/c1ccccc1 → C=CCC(C=S)c1ccccc1: 31.2 ± 0.8, 1.8 ± 0.8
C=CCS/C=C/CC(=O)O → C=CCC(C=S)CC(=O)O: 32.0 ± 0.7, -2.4 ± 0.7
C=CCS/C=C/C(=O)OC → C=CCC(C=S)C(=O)OC: 32.4 ± 0.7, 2.5 ± 0.7
C=CSC(C=C)[N+](=O)[O-] → C=C/C=[N+](\[O-])OCC=S: 32.9 ± 0.7, 13.4 ± 0.6
C=CC(C=O)S/C=C/CO → C=C/C=C/OC(C=S)CO: 33.1 ± 0.7, 11.5 ± 0.7
C=CC(S/C=C/C(C)C)C(=C)C → C=C(C)/C=C\CC(C=S)C(C)C: 33.2 ± 0.8, -1.8 ± 0.8
C=C1O[C@@H]2CC[C@@H](C2=C)[C@H]1C → C[C@H]1C(=O)CCC2=CCC[C@@H]21: 34.0 ± 0.4, -26.2 ± 0.4
C=CSC(C=C)C(=O)OC → C=C/C=C(/OC)OCC=S: 47.0 ± 0.7, 30.1 ± 0.7